Loss of ketene, calculated (electronic energies, gas phase; products apart; closed-shell steps only; ±0.5 kcal/mol)

reaction energy, barrier in kcal/mol
O=C(F)C[SiH3] → C=C=O.F[SiH3]: 0.0, 31.7
CC(C)CC(=O)F → C=C=O.CC(C)F: +38.8, 97.4
C=C(O)C(=S)C#CC1=CN1 → C=C=O.S=C=C=CC1=CN1: +21.5, 62.7
O=C(O)CC(=O)F → C=C=O.O=C(O)F: +31.9, 62.6
C=C(F)OC=S → C=C=O.FC=S: +11.2, 60.8
N#CCC(=O)F → C=C=O.N#CF: +57.2, 81.6
O=C(F)CB(O)O → C=C=O.OB(O)F: +0.5, 32.7
NC(=O)CC(=O)F → C=C=O.NC(=O)F: +30.2, 66.5
CC(=O)OCC(=O)F → C=C=O.O=C(F)CO: +38.5, 72.5
C[Si](C)(C)CC(=O)F → C=C=O.C[Si](C)(C)F: -2.5, 36.6
C#CN(O)C(C)=O → C=C=NO.C=C=O: +20.3, 53.1
CC(=O)CC(=O)F → C=C=O.CC(=O)F: +24.0, 57.2